Calculated reactions (gas phase, no zero-point energy; relative to separate molecules; machine-learned potential)

CC(C)(C)[C:1](C)=[C:2]=O.[ClH:3] → CC(C)(C)[CH:1](C)[C:2](=O)[Cl:3] (addition): broken Cl3–H4; formed C1–H4, C2–Cl3; Ea = 13.0 ± 0.6 kcal/mol; ΔE -28.1 ± 0.6 kcal/mol

CC(C(C)(C)C)=[C:1]=[O:2].[ClH:3] → C/C(C(C)(C)C)=[C:1](/[OH:2])[Cl:3] (addition): broken Cl3–H4; formed C1–Cl3, O2–H4; Ea = 34.3 ± 0.6 kcal/mol; ΔE -6.5 ± 0.6 kcal/mol

CC(C(C)(C)C)=[C:1]=[O:2].[ClH:3] → C/C(C(C)(C)C)=[C:1](\[OH:2])[Cl:3] (addition): broken Cl3–H4; formed C1–Cl3, O2–H4; Ea = 34.9 ± 0.6 kcal/mol; ΔE -5.7 ± 0.6 kcal/mol

* * *

C(Cc1ccco1)=[C:1]=[O:2].O[OH:3] → O[O:3]/[C:1](=C/Cc1ccco1)[OH:2] (addition): broken O3–H4; formed C1–O3, O2–H4; Ea = 32.6 ± 0.5 kcal/mol; ΔE -17.1 ± 0.4 kcal/mol

O=[C:2]=[CH:1]Cc1ccco1.O[OH:3] → O=[C:2]([CH2:1]Cc1ccco1)[O:3]O (addition): broken O3–H4; formed C1–H4, C2–O3; Ea = 35.0 ± 0.5 kcal/mol; ΔE -43.5 ± 0.4 kcal/mol

* * *

C[N:3]=[N+]=[N-:4].Cc1ccc(C[CH:1]=[C:2]=O)cc1 → Cc1ccc(C[CH:1]2[C:2](=O)[N:3](C)N=[N:4]2)cc1 ([3+2] cycloaddition): formed C1–N4, C2–N3; Ea = 21.2 ± 1.1 kcal/mol; ΔE -46.8 ± 1.1 kcal/mol

C[N:3]=[N+]=[N-:4].Cc1ccc(C[CH:1]=[C:2]=O)cc1 → Cc1ccc(C[CH:1]2[C:2](=O)[N:4]=N[N:3]2C)cc1 ([3+2] cycloaddition): formed C1–N3, C2–N4; Ea = 29.9 ± 1.1 kcal/mol; ΔE -38.5 ± 1.1 kcal/mol

* * *

CP(C)[CH3:3].C[C:1](OC(F)(F)F)=[C:2]=O → CP(C)[CH2:3][C:2](=O)[CH:1](C)OC(F)(F)F (addition): broken C3–H4; formed C1–H4, C2–C3; Ea = 50.8 ± 1.0 kcal/mol; ΔE -39.1 ± 0.9 kcal/mol

CC(OC(F)(F)F)=[C:1]=[O:2].CP(C)[CH3:3] → C/C(OC(F)(F)F)=[C:1](/[OH:2])[CH2:3]P(C)C (addition): broken C3–H4; formed C1–C3, O2–H4; Ea = 75.5 ± 0.9 kcal/mol; ΔE -29.3 ± 0.9 kcal/mol